[R]C(O)=CC(=O)CF ([1,5] hydrogen shift): calculated barriers for 7 substituents R (electronic energies, gas phase; lowest routes found; from a machine-learned potential, ±0.7 kcal/mol)

R = trifluoromethyl: O=C(/C=C(\O)C(F)(F)F)CF → O=C(/C=C(\O)CF)C(F)(F)F

| R | barrier (kcal/mol) | reaction energy (kcal/mol) |
|---|---|---|
| trifluoromethyl | 4.1 | +0.2 |
| methylsulfonyl | 3.6 | -2.5 |
| cyanomethyl | 5.2 | +0.3 |
| propynyl | 3.8 | +0.6 |
| H | 4.2 | +1.0 |
| isopropyl | 3.6 | +0.7 |
| phenyl | 3.2 | +0.4 |